Computed reactions, easiest found (gas phase, electronic energies; products apart)

reaction, reaction energy, barrier (kcal/mol)
C=C1C(N)=C=C1C/N=C\S>>C=C1C(=[NH2+])C=C1C/N=C\[S-],-23.1 ± 0.7,1.0 ± 0.7
C=C1C(N)=C=C1C/N=C\S>>C=C=C(C#CN)C/N=C\S,-15.2 ± 0.7,34.9 ± 0.7
C=C1C(N)=C=C1C/N=C\S>>C=C=C(N)C#CC/N=C\S,-16.1 ± 0.7,36.9 ± 0.7
CC(C)(Br)/C(S)=C/[SiH3]>>Br.C=C(C)/C(S)=C/[SiH3],21.0 ± 0.6,42.5 ± 0.6
CC(C)(Br)/C(S)=C/[SiH3]>>CC(C)=C(S)C([SiH3])Br,1.6 ± 0.6,43.6 ± 2.1
CC(C)(Br)/C(S)=C/[SiH3]>>CC(C)(Br)C(=S)C[SiH3],-3.1 ± 0.6,50.5 ± 0.6